Loss of ammonia, calculated (gas phase, electronic energies; closed-shell steps only; from a machine-learned potential, ±3 kJ/mol)

(barrier; kJ/mol)
C=CSC#CC(C)(N)O>>C=CSC#CC(C)=O.N  169
C/C(F)=C1/N=CC(N)N1>>CC(F)=C1N=CC=N1.N  210
CC(N)(N)C#CCCF>>C=C(N)C#CCCF.N  302
C[C@H]1OC[C@@H](N)[C@@H]1CO>>C[C@H]1OC=C[C@@H]1CO.N  310
CC[C@@](C)([C@@H](C)N)[C@H](C)[SiH3]>>C=C[C@](C)(CC)[C@H](C)[SiH3].N  310
CC1(N)CCN/C1=N\N>>CC1=C(N=N)NCC1.N  365